Loss of carbon dioxide, calculated (gas phase, electronic energies; products apart; closed-shell steps only; ±0.5 kcal/mol)

(reaction energy; kcal/mol)
O=C(O)c1ccc(OC(F)(F)F)o1 → FC(F)(F)Oc1ccco1.O=C=O: -4
C=C(C)c1ccc(CC(=O)O)o1 → C=C(C)c1ccc(C)o1.O=C=O: -8
O=C(O)c1ccco1 → O=C=O.c1ccoc1: -4
O=C(O)Cc1ccc(-c2ccco2)o1 → Cc1ccc(-c2ccco2)o1.O=C=O: -8
CN(C)c1ccc(CC(=O)O)o1 → Cc1ccc(N(C)C)o1.O=C=O: -7
O=C(O)COC(=O)CC(=O)OO → COC(=O)CC(=O)OO.O=C=O: -6